Computed reactions and barriers (gas phase, no zero-point energy; products apart)

reactant: C(=C(/C[NH2:1])[O:3][Cl:4])/[OH:2]
product: C(C(C[NH2:1])=[O:3])=[O:2].[ClH:4]
bonds: broken N1-H5, O2-H6, O3-Cl4; formed N1-H6, Cl4-H5
barrier: 5.2 ± 2.1 kcal/mol
reaction energy: -37.8 ± 0.5 kcal/mol

reactant: NC/C(=[CH:1]\O)[O:2][Cl:3]
product: NCC([CH:1](O)[Cl:3])=[O:2]
bonds: broken O2-Cl3; formed C1-Cl3
barrier: 17.5 ± 2.1 kcal/mol
reaction energy: -52.1 ± 0.5 kcal/mol

reactant: CC/C(N=[O:1])=N/[CH:2](O)N=O
product: CCC(=N/[OH:1])/N=[C:2](/O)N=O
bonds: broken C2-H3; formed O1-H3
barrier: 19.8 ± 2.1 kcal/mol
reaction energy: -23.2 ± 2.1 kcal/mol

reactant: C[CH2:1]/C(N=O)=[N:2]/C(O)N=O
product: C/[CH:1]=C(\N=O)[NH:2]C(O)N=O
bonds: broken C1-H3; formed N2-H3
barrier: 69.6 ± 2.1 kcal/mol
reaction energy: +1.1 ± 0.7 kcal/mol

reactant: NO/C(=C/[CH2:2][F:3])[OH:1]
product: NOC(C=[CH2:2])=[O:1].[FH:3]
bonds: broken O1-H4, C2-F3; formed F3-H4
barrier: 19.6 ± 0.5 kcal/mol
reaction energy: -11.0 ± 0.5 kcal/mol

reactant: N[O:1]/[C:2](=C/CF)[OH:3]
product: FCC=[C:2]=[O:3].N[OH:1]
bonds: broken O1-C2, O3-H4; formed O1-H4
barrier: 62.5 ± 0.5 kcal/mol
reaction energy: +15.3 ± 0.5 kcal/mol

reactant: O/[C:1](Cl)=C/[O:2][CH:3]1COC[NH:4]1
product: C1OC[N:4]=[CH:3]1.O[CH:1](Cl)C=[O:2]
bonds: broken O2-C3, N4-H5; formed C1-H5
barrier: 32.4 ± 0.7 kcal/mol
reaction energy: -2.3 ± 0.7 kcal/mol

reactant: C(/OC1COCN1)=[C:2](\[OH:1])[Cl:3]
product: C(OC1COCN1)=[C:2]=[O:1].[ClH:3]
bonds: broken O1-H4, C2-Cl3; formed Cl3-H4
barrier: 51.1 ± 0.7 kcal/mol
reaction energy: +17.0 ± 0.7 kcal/mol

reactant: O/C(Cl)=C/[O:1][CH:2]1NCO[CH2:3]1
product: C1N[CH:2]=[CH:3]O1.O/C(Cl)=C/[OH:1]
bonds: broken O1-C2, C3-H4; formed O1-H4
barrier: 51.8 ± 0.7 kcal/mol
reaction energy: +15.7 ± 0.7 kcal/mol

reactant: Cl/C([OH:1])=[CH:2]\OC1COCN1
product: ClC(=[O:1])[CH2:2]OC1COCN1
bonds: broken O1-H3; formed C2-H3
barrier: 57.3 ± 0.7 kcal/mol
reaction energy: -20.0 ± 0.7 kcal/mol

reactant: O/C(Cl)=C/OC1C[O:1][CH2:2][NH:3]1
product: O/C(Cl)=C/OC(C[OH:1])[N:3]=[CH2:2]
bonds: broken O1-C2, N3-H4; formed O1-H4
barrier: 67.2 ± 0.7 kcal/mol
reaction energy: +8.3 ± 0.7 kcal/mol